Calculated reactions, lowest barriers found (electronic energies, gas phase; relative to separate molecules; machine-learned potential, ±0.5 kcal/mol)

Reactions of Br.N#CCCCCl
- N=C(Br)CCCCl: barrier 29 kcal/mol; ΔE = -4 kcal/mol  (addition)
- ClCCC/C=N\Br: barrier 76 kcal/mol; ΔE = +18 kcal/mol  (addition)